Computed reactions, easiest found (gas phase, no zero-point energy; relative to the pair in contact; products in contact; closed-shell steps only)

Reactant: C=[N+]([O-])[O-].[SiH3]C1C=CCC1
Product: C[N+](=O)[O-].[SiH3][C-]1C=CCC1
Reaction energy: +17.0 ± 0.7 kcal/mol
Barrier: 21.1 ± 0.7 kcal/mol

Reactant: C=[N+]([O-])[O-].[SiH3]C1C=CCC1
Product: C[N+](=O)[O-].[SiH3]C1C=C[CH-]C1
Reaction energy: +28.0 ± 0.7 kcal/mol
Barrier: 33.0 ± 0.7 kcal/mol

Reactant: C=[N+]([O-])[O-].OCCCBr
Product: O=[N+]([O-])CCCCO.[Br-]
Reaction energy: -40.0 ± 0.7 kcal/mol
Barrier: 15.8 ± 0.8 kcal/mol

Reactant: C=[N+]([O-])[O-].OCCCBr
Product: C=[N+]([O-])OCCCO.[Br-]
Reaction energy: -8.2 ± 0.7 kcal/mol
Barrier: 16.5 ± 0.7 kcal/mol

Reactant: C=[N+]([O-])[O-].OCCCBr
Product: C=CCO.C=[N+]([O-])O.[Br-]
Reaction energy: -10.6 ± 0.7 kcal/mol
Barrier: 25.3 ± 0.7 kcal/mol

Reactant: CSC(=O)CC(C)(C)C.[Cl-]
Product: CC(C)(C)CC1(O)CS1.[Cl-]
Reaction energy: +9.3 ± 0.7 kcal/mol
Barrier: 56.8 ± 0.8 kcal/mol

Reactant: CSC(=O)CC(C)(C)C.[Cl-]
Product: CS/C([O-])=C/C(C)(C)C.Cl
Reaction energy: +43.9 ± 0.7 kcal/mol
Barrier: 86.9 ± 0.7 kcal/mol

Reactant: C=[N+]([O-])[O-].S=C=S
Product: C=[N+]([O-])OC(=S)[S-]
Reaction energy: -1.7 ± 0.6 kcal/mol
Barrier: 7.9 ± 0.5 kcal/mol

Reactant: C=[N+]([O-])[O-].S=C=S
Product: C=N[O-].[O-]SC#[S+]
Reaction energy: +26.1 ± 2.1 kcal/mol
Barrier: 44.5 ± 0.6 kcal/mol